Computed reactions, easiest found (electronic energies, gas phase; reactants and products apart; machine-learned potential)

From C=C(P)C1=CC1.CC1(P)CCO1
* C=C(P)C1(PC2(C)CCO2)CC1, barrier 117 ± 9 kJ/mol, reaction energy -201 ± 4 kJ/mol
* C/C(P)=C1/C[C@@H]1[C@@H]1C[C@](C)(P)O1, barrier 207 ± 9 kJ/mol, reaction energy -176 ± 4 kJ/mol

* * *

From C#CC(C)(C#N)CC=C
* C=CCC=C=C(C)C#N, barrier 137 ± 3 kJ/mol, reaction energy -23 ± 3 kJ/mol
* C#CC(C)=C=NCC=C, barrier 196 ± 3 kJ/mol, reaction energy 112 ± 3 kJ/mol
* C#CC(=C)C#N.C=CC, barrier 228 ± 3 kJ/mol, reaction energy 93 ± 3 kJ/mol
* C=C=C.C=C=C(C)C#N, barrier 280 ± 3 kJ/mol, reaction energy 127 ± 3 kJ/mol
* C#CC(C)=C=N.C=C=C, barrier 328 ± 3 kJ/mol, reaction energy 236 ± 3 kJ/mol
* C=C[C@@H]1C(=C)[C@]1(C)C#N, barrier 331 ± 9 kJ/mol, reaction energy -5 ± 3 kJ/mol

* * *

From CCC1CC12C=C[C+](C)C=C2
* CC[CH+]Cc1ccc(C)cc1, barrier 87 ± 2 kJ/mol, reaction energy 76 ± 2 kJ/mol
* CCC[CH+]c1ccc(C)cc1, barrier 150 ± 2 kJ/mol, reaction energy -24 ± 2 kJ/mol
* CC[C@@]12[C@H]3[C@@H]1C(C)=C[CH+][C@]32C, barrier 286 ± 2 kJ/mol, reaction energy 158 ± 2 kJ/mol

* * *

From CN[C@@](C)(O)[C@@H](Cl)[C@@H](C)O
* CC(=O)[C@@H](Cl)[C@@H](C)O.CN, barrier 176 ± 3 kJ/mol, reaction energy 51 ± 3 kJ/mol
* CC(O)CCl.CNC(C)=O, barrier 273 ± 3 kJ/mol, reaction energy -18 ± 3 kJ/mol
* C[NH2+][C@@](C)(O)[C-](Cl)[C@@H](C)O, barrier 298 ± 3 kJ/mol, reaction energy 219 ± 3 kJ/mol
* C=C[C@H](Cl)[C@](C)(O)NC.O, barrier 311 ± 3 kJ/mol, reaction energy 59 ± 3 kJ/mol
* CC=O.CNC(C)(O)CCl, barrier 390 ± 3 kJ/mol, reaction energy 62 ± 3 kJ/mol

* * *

From CCCN1CC1.SC[Si]1(Cl)CO1
* CCC(C)N1CC1.O=[Si](Cl)CS, barrier 127 ± 4 kJ/mol, reaction energy -72 ± 4 kJ/mol
* O[Si](Cl)(CS)CCCCN1CC1, barrier 172 ± 4 kJ/mol, reaction energy -270 ± 4 kJ/mol
* CCCN1C[C@@H]1[Si@](Cl)(CS)OC, barrier 200 ± 4 kJ/mol, reaction energy -207 ± 4 kJ/mol

* * *

From NC(=S)CBr.O[C@@H]1C=C[C@@H]1S
* N=C(CBr)S[C@@H]1C[C@H](S)[C@@H]1O, barrier 112 ± 3 kJ/mol, reaction energy -76 ± 3 kJ/mol
* N=C(CBr)S[C@H]1C[C@H](S)[C@@H]1O, barrier 123 ± 3 kJ/mol, reaction energy -78 ± 3 kJ/mol
* N/C(=C\Br)S[C@H]1C[C@H](S)[C@@H]1O, barrier 123 ± 3 kJ/mol, reaction energy -61 ± 3 kJ/mol
* N=C(CBr)S[C@@H]1C[C@@H](O)[C@H]1S, barrier 157 ± 3 kJ/mol, reaction energy -59 ± 3 kJ/mol
* N[C@](S)(CBr)[C@@H]1C=C(O)[C@H]1S, barrier 167 ± 3 kJ/mol, reaction energy -51 ± 3 kJ/mol
* N[C@@](S)(CBr)O[C@@H]1C=C[C@@H]1S, barrier 169 ± 3 kJ/mol, reaction energy 2 ± 3 kJ/mol
* O[C@@H]1C[C@H](NC(=S)CBr)[C@@H]1S, barrier 258 ± 3 kJ/mol, reaction energy -111 ± 3 kJ/mol
* O[C@H]1[C@@H](S)C[C@H]1NC(=S)CBr, barrier 264 ± 3 kJ/mol, reaction energy -118 ± 3 kJ/mol

* * *

From CC[C@@]1([C@@H](S)CS)O[C@H]1F
* C/C=C(/[C@@H](O)F)[C@@H](S)CS, barrier 225 ± 3 kJ/mol, reaction energy -46 ± 3 kJ/mol
* CC[C@H](C(=O)F)[C@@H](S)CS, barrier 250 ± 9 kJ/mol, reaction energy -136 ± 3 kJ/mol
* CC/C(=C(/S)CS)C(O)F, barrier 260 ± 3 kJ/mol, reaction energy -55 ± 3 kJ/mol
* C=C(S)[C@]1(CC)O[C@H]1F.S, barrier 311 ± 3 kJ/mol, reaction energy 87 ± 3 kJ/mol

* * *

From C#COC(C)(O)C(=S)C=N
* C=C(O)C(=S)C=N.C=C=O, barrier 90 ± 3 kJ/mol, reaction energy -74 ± 3 kJ/mol
* C=C=O.CC(=O)C(=S)C=N, barrier 93 ± 3 kJ/mol, reaction energy -93 ± 3 kJ/mol
* C#CO[C@@]1(C=N)S[C@@]1(C)O, barrier 139 ± 3 kJ/mol, reaction energy 23 ± 3 kJ/mol